Calculated reaction energies (gas phase, electronic energies; relative to separate molecules; closed-shell steps only; machine-learned potential, ±1.8 kJ/mol)

Reactions of C/C=C/c1ccc(Cl)cc1.NO
1. CC(Cc1ccc(Cl)cc1)ON; energy change -66 kJ/mol  (addition)

Reactions of C=C(C)N.NO
1. CC(C)(N)ON; energy change -89 kJ/mol  (addition)
2. CC(C)(N)NO; energy change -92 kJ/mol  (addition)
3. CC(N)CNO; energy change -65 kJ/mol  (addition)